Loss of hydrogen cyanide: 12 computed examples (gas phase, no zero-point energy; closed-shell steps only; machine-learned potential)

(barrier; kcal/mol)
C=NC(C)(O)C(=C)CC → C#N.CC/C(C)=C(\C)O: 44.8 ± 0.7
C=C1NCC1(Cl)C=N → C#N.C=C1NCC1Cl: 97.5 ± 0.7
CCOC(C)(Cl)/N=N/C=N → C#N.CCOC(C)(Cl)N=N: 55.6 ± 0.8
C/C=C(/C=N)CPC → C#N.C/C=C\CPC: 105.6 ± 2.1
CC1(C#N)C=CCCC1 → C#N.CC1=CC=CCC1: 60.6 ± 0.6
C=NC(C)C(=O)CF → C#N.C/C=C(/O)CF: 51.8 ± 0.6
CC(/C=N\F)=N\N → C#N.C/C(F)=N\N: 61.1 ± 2.1
COS(=O)(=O)OCCC#N → C#N.C=COS(=O)(=O)OC: 110.5 ± 0.7
C#CC(CO)C(=O)NN=C → C#CC(CO)C(=N)O.C#N: 51.4 ± 0.7
C=NC(C)C(=O)CF → C#N.C/C=C(\O)CF: 49.1 ± 0.6
C=N[Si]1(C)CO1 → C#N.C[SiH]1CO1: 60.8 ± 0.4
N=COC1=COC1Cl → C#N.O=C1COC1Cl: 36.2 ± 0.6